Calculated reactions, lowest barriers found (electronic energies, gas phase; reactants and products apart; closed-shell steps only; from a machine-learned potential)

# OCc1ccco1

| product | reaction energy (kcal/mol) | barrier (kcal/mol) |
|---|---|---|
| C1=COC2(C1)CO2 | 24.6 ± 0.3 | 73.0 ± 0.3 |
| O=C/C=C\C=C/O | 10.3 ± 0.3 | 79.5 ± 0.3 |
| O=C/C=C\C=C\O | 9.9 ± 0.3 | 79.7 ± 0.3 |
| C1=CC2(CO2)OC1 | 26.2 ± 0.3 | 79.8 ± 0.3 |
| O/C=C1\C=CCO1 | 16.0 ± 0.3 | 82.7 ± 0.3 |
| O/C=C1/C=CCO1 | 11.1 ± 0.3 | 83.1 ± 0.3 |
| C=O.c1ccoc1 | 21.0 ± 0.3 | 83.8 ± 0.3 |
| C=C=CC(=O)CO | 22.9 ± 0.3 | 87.4 ± 0.3 |
| O=CC=C=CCO | 29.2 ± 0.3 | 92.0 ± 0.3 |
| O=CCC=C=CO | 32.2 ± 0.3 | 98.3 ± 0.3 |

# CS(=O)(=O)CO

| product | reaction energy (kcal/mol) | barrier (kcal/mol) |
|---|---|---|
| C=O.CS(=O)O | 24.5 ± 0.4 | 32.8 ± 0.5 |
| C=S(=O)(O)CO | 47.1 ± 0.4 | 63.9 ± 0.4 |
| CS(=O)(O)=CO | 54.4 ± 0.4 | 64.5 ± 0.4 |
| C.C=O.O=S=O | 15.7 ± 0.4 | 66.6 ± 0.5 |
| COCS(=O)O | 18.6 ± 0.4 | 84.9 ± 0.5 |

# C=CC=C.OCC1CO1

| product | reaction energy (kcal/mol) | barrier (kcal/mol) |
|---|---|---|
| C/C=C\C[C@H](O)[C@@H]1CO1 | -23.9 ± 0.4 | 46.8 ± 2.0 |
| C=CCCOCC1CO1 | -10.1 ± 0.4 | 57.6 ± 0.4 |
| C/C=C\C[C@H]1O[C@H]1CO | -23.8 ± 0.4 | 58.3 ± 0.4 |
| C/C=C\CC1(CO)CO1 | -25.4 ± 0.4 | 58.5 ± 0.4 |
| C/C=C/COCC1CO1 | -11.3 ± 0.4 | 71.7 ± 0.4 |

# C=CC=C.CC(C)(C)CO

| product | reaction energy (kcal/mol) | barrier (kcal/mol) |
|---|---|---|
| C/C=C\CC(O)C(C)(C)C | -24.5 ± 0.4 | 50.7 ± 2.1 |
| C/C=C\COCC(C)(C)C | -12.7 ± 0.4 | 52.9 ± 0.4 |
| C/C=C\CCC(C)(C)CO | -19.7 ± 0.4 | 55.5 ± 2.0 |
| C=CCCOCC(C)(C)C | -12.9 ± 0.4 | 56.0 ± 0.4 |

# C=CC=C.CC#CCO

| product | reaction energy (kcal/mol) | barrier (kcal/mol) |
|---|---|---|
| CC1=C(CO)CC=CC1 | -57.2 ± 0.4 | 24.7 ± 0.4 |
| C=CC(C)C(C)=C=CO | -24.1 ± 0.4 | 32.7 ± 0.4 |
| C=C=C(CO)C(C)C=C | -21.2 ± 0.4 | 35.7 ± 0.4 |
| C=C=CC/C(C)=C/CO | -21.2 ± 0.4 | 43.7 ± 0.4 |
| CC#CCOC/C=C\C | -11.6 ± 0.4 | 52.2 ± 0.4 |
| C=CC(C)OCC#CC | -15.6 ± 0.4 | 52.7 ± 0.4 |

# C=CC=C.OCC1CC1

| product | reaction energy (kcal/mol) | barrier (kcal/mol) |
|---|---|---|
| C/C=C\C[C@H]1C[C@@H]1CO | -22.3 ± 0.4 | 59.5 ± 0.4 |
| C/C=C\CC1(CO)CC1 | -23.2 ± 0.4 | 60.4 ± 0.4 |
| C/C=C/COCC1CC1 | -13.4 ± 0.4 | 71.7 ± 0.4 |
| C=CC(CO)CC1CC1 | -19.4 ± 0.4 | 74.7 ± 0.4 |

# C=CC=C.OCS

| product | reaction energy (kcal/mol) | barrier (kcal/mol) |
|---|---|---|
| C/C=C\CSCO | -21.4 ± 0.5 | 33.2 ± 0.5 |
| C/C=C/CSCO | -23.6 ± 0.5 | 50.5 ± 2.1 |
| C/C=C\CC(O)S | -24.2 ± 0.5 | 51.0 ± 2.1 |
| C=CC(C)OCS | -14.9 ± 0.5 | 52.6 ± 0.5 |
| C/C=C\COCS | -12.1 ± 0.5 | 54.5 ± 0.5 |
| C=CCCSCO | -19.7 ± 0.5 | 54.9 ± 0.5 |
| C=CCCOCS | -12.2 ± 0.5 | 55.6 ± 0.5 |
| C/C=C/COCS | -13.7 ± 0.5 | 67.7 ± 0.5 |

# C=CC=C.CCCO

| product | reaction energy (kcal/mol) | barrier (kcal/mol) |
|---|---|---|
| C=CC(C)OCCC | -15.5 ± 0.3 | 52.4 ± 0.3 |
| C=CCCOCCC | -12.8 ± 0.3 | 55.0 ± 0.3 |
| C=CC(CO)CCC | -19.8 ± 0.3 | 74.6 ± 2.0 |
| C=CCCCCCO | -19.3 ± 0.3 | 90.2 ± 0.4 |

# C=CC=C.C=CCO

| product | reaction energy (kcal/mol) | barrier (kcal/mol) |
|---|---|---|
| OCC1CC=CCC1 | -44.2 ± 0.3 | 22.9 ± 0.3 |
| C=CCCOCC=C | -12.1 ± 0.3 | 56.3 ± 0.3 |

# C=CC=C.CS(=O)(=O)CO

| product | reaction energy (kcal/mol) | barrier (kcal/mol) |
|---|---|---|
| C/C=C\CCS(=O)(=O)CO | -21.3 ± 0.7 | 59.9 ± 0.7 |

# C#CCO.C=CC=C

| product | reaction energy (kcal/mol) | barrier (kcal/mol) |
|---|---|---|
| OCC1=CCC=CC1 | -61.4 ± 0.3 | 22.5 ± 0.3 |
| C=CC(C)C=C=CO | -25.4 ± 0.3 | 37.0 ± 0.3 |
| C/C=C/CC#CCO | -25.4 ± 0.3 | 63.1 ± 0.4 |

# C=CC=C.OCOc1ccccc1

| product | reaction energy (kcal/mol) | barrier (kcal/mol) |
|---|---|---|
| OCOC1=C[C@H]2CC=CC[C@H]2C=C1 | -8.2 ± 0.6 | 39.9 ± 0.5 |